Calculated reactions, lowest barriers found (gas phase, no zero-point energy; reactants and products apart; closed-shell steps only)

# CC1(C)OBS1.ClC1(Br)C=NC1
1. BrC1C=NC1.CC1(C)OB(Cl)S1; energy change -36 ± 1 kcal/mol; barrier 59 ± 1 kcal/mol

# C=C1C(Cl)CN1C
1. C/N=C1\CCC1Cl; energy change -6 ± 1 kcal/mol; barrier 52 ± 2 kcal/mol  ([1,3] shift of a group)
2. CC1=[N+](C)[CH-]C1Cl; energy change 38 ± 1 kcal/mol; barrier 78 ± 1 kcal/mol  ([1,4] hydrogen shift)

# CC(=C=N)/C(Cl)=C(/F)C#N
1. C/C(C#N)=C(\Cl)C(F)=C=N; energy change 3 ± 1 kcal/mol; barrier 20 ± 1 kcal/mol  ([1,7] hydrogen shift)
2. CC1=C(Cl)C(F)=C=NC1=N; energy change 27 ± 2 kcal/mol; barrier 37 ± 1 kcal/mol  (ring closure (ring of 6))
3. C/C(C#N)=C(\Cl)C(F)C#N; energy change -20 ± 1 kcal/mol; barrier 44 ± 1 kcal/mol  ([1,5] hydrogen shift)